Calculated barriers (gas phase, electronic energies; relative to separate molecules; closed-shell steps only)

# C[C@@]12OC[C@@H](O1)C2=S

| product | barrier (kJ/mol) |
|---|---|
| CC(=O)OCC=C=S | 132 ± 9 |
| CC(=C=S)OCC=O | 140 ± 9 |
| C=C1OCC(O)C1=S | 197 ± 2 |
| C=C1OC(CO)C1=S | 262 ± 2 |
| C[C@]12OC[C@@]1(C=S)O2 | 421 ± 9 |

* * *

# NNCCN=S

| product | barrier (kJ/mol) |
|---|---|
| C=NN.C=NS | 84 ± 9 |
| N/[NH+]=C/CN[S-] | 174 ± 9 |
| NNC/C=N/S | 222 ± 9 |

* * *

# CCC(Cl)CBr

| product | barrier (kJ/mol) |
|---|---|
| C/C=C/CBr.Cl | 236 ± 2 |
| CC/C=C/Br.Cl | 253 ± 2 |
| CC/C=C\Br.Cl | 256 ± 2 |
| Br.C=C(Cl)CC | 266 ± 2 |
| CC(CCl)CBr | 318 ± 2 |
| CCCC(Cl)Br | 337 ± 2 |

* * *

# C/C(=C/F)CCl.CSCCl

| product | barrier (kJ/mol) |
|---|---|
| CC(C)(CCl)C(F)SCCl | 323 ± 3 |
| CS[C@@H](Cl)[C@@](C)(CF)CCl | 360 ± 3 |
| CS[C@@H](Cl)[C@@H](F)[C@@H](C)CCl | 369 ± 3 |

* * *

# C=N[SiH](N)C(=C=N)CC

| product | barrier (kJ/mol) |
|---|---|
| CC[C@@]1(C#N)N(C)[Si@H]1N | 160 ± 3 |
| C=C.C=N[SiH](N)C#CN | 259 ± 3 |
| C=N[Si@@H](N)[C@H](C#N)CC | 281 ± 3 |
| C.C=N[SiH](N)C(=C)C#N | 351 ± 3 |

* * *

# C#C[C@@H]1OCC[C@@H]1N

| product | barrier (kJ/mol) |
|---|---|
| C=C=COCCC=N | 182 ± 2 |
| C=C=CC(N)CC=O | 227 ± 2 |
| NC1C=C=COCC1 | 271 ± 2 |
| C#C[C@H](O)[C@@H](N)C=C | 362 ± 2 |